Loss of carbon dioxide, calculated (gas phase, electronic energies; products apart, ions in contact; closed-shell steps only; ±0.6 kcal/mol)

reaction energy in kcal/mol
- CC([NH3+])C(=O)O → CC[NH3+].O=C=O: -13
- CC(N)C(=O)C(=O)O → CC(N)[C]O.O=C=O: +42
- CC(N)C(=O)C(=O)O → CC(N)C=O.O=C=O: -5
- O=C(O)C/C=[NH+]\[BH2-]O → C/C=[NH+]\[BH2-]O.O=C=O: -6
- CCC1=COC(=O)O[SiH2]C1 → CCC1=CO[SiH2]C1.O=C=O: -10
- CC([NH3+])CC(=O)O → CC(C)[NH3+].O=C=O: -3
- O=COC12CC=C1NC2 → C1CC2=C1CN2.O=C=O: -9